Isomers, calculated energies in kJ/mol (gas phase, electronic energies; best shapes found; ±1.5 kJ/mol)

isomer,energy
CC1(/C=C/O)OCCO1,0
C/C(=C\C=O)OCCO,7
CC(=C=CO)OCCO,116